Calculated reactions, lowest barriers found (gas phase, electronic energies; products apart)

{
  "reactant": "C[C@@H]([C@H](N)F)N1NO1",
  "reactions_ev": [
    {
      "product": "C[C@H](/N=[NH+]/[O-])[C@H](N)F",
      "reaction_energy": -1.73,
      "barrier": 1.24,
      "error": 0.09,
      "type": "ring opening"
    },
    {
      "product": "C[C@H](/N=[NH+]\\[O-])[C@H](N)F",
      "reaction_energy": -1.91,
      "barrier": 1.52,
      "error": 0.09,
      "type": "ring opening"
    },
    {
      "product": "CC(C=N)N1NO1.F",
      "reaction_energy": 0.75,
      "barrier": 2.15,
      "error": 0.02,
      "type": "loss of hydrogen fluoride"
    },
    {
      "product": "C/C(=C\\N)N1NO1.F",
      "reaction_energy": 0.71,
      "barrier": 2.18,
      "error": 0.03,
      "type": "loss of hydrogen fluoride"
    }
  ]
}